Calculated reactions, lowest barriers found (gas phase, electronic energies; reactants and products apart; ±0.9 kcal/mol)

CBCCN.NC1C(F)=C1Cl
  C[BH-](CCN)/C(Cl)=C(/F)C=[NH2+]   activation energy 4.5 kcal/mol; reaction energy -49.1 kcal/mol

---

C=C(N)C(=O)C(C)(C)CO
  CC(C)(CO)C1(O)CC1=N   activation energy 50.8 kcal/mol; reaction energy 32.4 kcal/mol
  CC1(C)COCC(N)C1=O   activation energy 59.1 kcal/mol; reaction energy -9.9 kcal/mol
  CC(=N)C(=O)C(C)(C)CO   activation energy 69.0 kcal/mol; reaction energy -2.0 kcal/mol  ([1,3] hydrogen shift)
  C=C(N)C(=O)C(C)C.C=O   activation energy 89.6 kcal/mol; reaction energy 15.3 kcal/mol  (loss of formaldehyde)
  CC1(C)CCC(N)(O)C1=O   activation energy 90.8 kcal/mol; reaction energy -24.3 kcal/mol

---

C=Cc1cc(=O)so1.C=NCCS
  C=[N+](C/C=C1\C=C([O-])SO1)CCS   activation energy 20.2 kcal/mol; reaction energy 19.6 kcal/mol  (addition)
  O=c1cc(CCC/N=C/CS)os1   activation energy 29.2 kcal/mol; reaction energy -26.6 kcal/mol  (addition)
  CC(C/N=C/CS)c1cc(=O)so1   activation energy 30.5 kcal/mol; reaction energy -27.8 kcal/mol  (addition)
  O=C1SOC2=CCCN(CCS)C12   activation energy 32.3 kcal/mol; reaction energy -18.7 kcal/mol  ([4+2] cycloaddition)
  C=CC1(C/N=C/CS)CC(=O)SO1   activation energy 40.0 kcal/mol; reaction energy -13.5 kcal/mol  (addition)
  C=C[C@@H]1OSC(=O)[C@H]1C/N=C/CS   activation energy 40.3 kcal/mol; reaction energy -12.0 kcal/mol  (addition)
  C=C=C1OSC(=O)C1CNCCS   activation energy 43.0 kcal/mol; reaction energy 10.3 kcal/mol  (addition)